Computed reactions and barriers (gas phase, no zero-point energy; relative to the pair in contact; products in contact)

C=CC(=O)[CH3:1].C[O-:2] → C=CC([O-])=[CH2:1].C[OH:2] (hydrogen transfer between molecules): broken C1-H3; formed H3-O2; ΔE = -13.7 ± 0.3 kcal/mol   barrier 2.3 ± 0.3 kcal/mol

C=[CH:1]C(C)=O.C[O-:2] → C=[C:1]=C(C)[O-].C[OH:2] (hydrogen transfer between molecules): broken C1-H3; formed H3-O2; ΔE = 1.9 ± 0.3 kcal/mol   barrier 5.9 ± 0.3 kcal/mol

C=C[C:1](C)=O.C[O-:2] → C=C[C:1](C)([O-])[O:2]C (addition): formed C1-O2; ΔE = -8.7 ± 0.3 kcal/mol   barrier 7.0 ± 0.3 kcal/mol

CC(=O)C=[CH2:1].C[O-:2] → CC(=O)C=[CH-:1].C[OH:2] (hydrogen transfer between molecules): broken C1-H3; formed H3-O2; ΔE = 12.3 ± 0.3 kcal/mol   barrier 15.2 ± 0.3 kcal/mol

CC(=O)/C=[CH:1]/CN.N#[C-:2] → C/C([O-])=C/[CH:1](CN)[C:2]#N (addition): formed C1-C2; ΔE = -11.8 ± 0.6 kcal/mol   barrier 13.6 ± 0.7 kcal/mol

CC(=O)/C=[CH:1]/CN.N#[C-:2] → C/C([O-])=C\[CH:1](CN)[C:2]#N (addition): formed C1-C2; ΔE = -6.6 ± 0.6 kcal/mol   barrier 13.7 ± 0.6 kcal/mol

C[C:1](=O)/C=C/CN.N#[C-:2] → C[C:1]([O-])(/C=C/CN)[C:2]#N (addition): formed C1-C2; ΔE = 9.8 ± 0.6 kcal/mol   barrier 18.2 ± 0.6 kcal/mol

CC(=O)/C=C/[CH2:1]N.N#[C-:2] → C/C([O-])=C\C=[CH:1]/N.N#[CH:2] (hydrogen transfer between molecules): broken C1-H3; formed H3-C2; ΔE = 6.8 ± 0.6 kcal/mol   barrier 19.2 ± 0.6 kcal/mol

CC(=O)/[CH:1]=C/CN.N#[C-:2] → CC(=O)[CH:1]([CH-]CN)[C:2]#N (addition): formed C1-C2; ΔE = 24.5 ± 0.6 kcal/mol   barrier 29.4 ± 0.6 kcal/mol

CC(=O)/[CH:1]=C/CN.N#[C-:2] → CC([O-])=[C:1]=CCN.N#[CH:2] (hydrogen transfer between molecules): broken C1-H3; formed H3-C2; ΔE = 27.7 ± 0.6 kcal/mol   barrier 32.0 ± 0.6 kcal/mol

CC(=O)/[CH:1]=C\[CH2:2][F:3].[Cl-:4] → CC(=O)[CH:1](C=[CH2:2])[Cl:4].[F-:3] (exchange): broken C2-F3; formed C1-Cl4; ΔE = 23.0 ± 0.6 kcal/mol   barrier 34.2 ± 0.6 kcal/mol

O=[C:1](/C=C\[CH2:3]F)[CH3:2].[Cl-:4] → [CH4:2].[O-]/[C:1](=C\C=[CH:3]\F)[Cl:4] (exchange): broken C1-C2, C3-H5; formed C1-Cl4, C2-H5; ΔE = 16.5 ± 0.6 kcal/mol   barrier 83.0 ± 0.6 kcal/mol